[1,2] shift of a group, calculated barrier and reaction energy (gas phase, electronic energies; closed-shell steps only)

(barrier, reaction energy; kcal/mol)
C=C(C)C1(Cl)CNN1S → C=C(C)C1(Cl)CN[SH]=N1: 33.1 ± 2.1, -8.0 ± 0.7
B/C(CC(C)C)=N\C → C[N+]#C[BH2-]CC(C)C: 15.4 ± 0.6, -8.9 ± 0.6
CBC1(O)CO1 → C[BH-]1C[O+]=C1O: 7.4 ± 0.4, -9.6 ± 0.4
COC(=O)C(N)(Br)PO → COC(=O)C(N)=[PH](O)Br: 26.7 ± 0.6, 1.1 ± 0.6
CC(O)C(C)(C)ON → CC(O)C(C)(C)[NH2+][O-]: 66.2 ± 2.1, 15.6 ± 0.6
CC[Si@]1(C)[C@H]2N[C@]21C → CC[Si]1(C)C2[C-](C)[NH+]21: 37.6 ± 0.7, 33.0 ± 0.6
CNSCN → C[NH+]([S-])CN: 48.8 ± 0.4, 10.2 ± 0.4
CPC(C)(F)C=O → CC(C=O)=[PH](C)F: 55.0 ± 0.5, -14.0 ± 0.5
NCC1(N=O)CCCS1 → NC/[N+]([O-])=C1/CCCS1: 44.5 ± 0.6, -8.0 ± 0.6
C=C(C)[C@H](Cl)[C@@](C)(O)BC → C=C(C)C(Cl)[BH-](C)C(C)=[OH+]: 19.4 ± 0.7, 7.0 ± 0.7
CCC(C)(Cl)C(=S)BO → CCC(C)(Cl)[BH-](O)C#[S+]: 44.2 ± 0.6, 31.5 ± 0.6
CC1COCP(C)C1 → C=P1(C)CC(C)CO1: 66.9 ± 0.6, 1.0 ± 0.6